Easiest reactions found, calculated (gas phase, no zero-point energy; closed-shell steps only)

**CN(C)CC(C#N)S(C)(=O)=O**
- CN(C)CC(C#N)=S(C)(=O)O: energy change 145 ± 3 kJ/mol, barrier 232 ± 3 kJ/mol
- C=S(=O)(O)C(C#N)CN(C)C: energy change 198 ± 3 kJ/mol, barrier 275 ± 3 kJ/mol
- CN(C)CC1(S(C)(=O)=O)C=N1: energy change 156 ± 3 kJ/mol, barrier 374 ± 9 kJ/mol